Calculated reaction energies (gas phase, electronic energies; products apart; closed-shell steps only; from a machine-learned potential, ±0.6 kcal/mol)

COC[CH:1]1C[C:2](N)=C[S:3]1 → COC[C@H:1]1C[C@@:2]1(N)C=[S:3] ([1,3] shift of a group): broken C1–S3; formed C1–C2; reaction energy 25.3 kcal/mol

COCC1[CH2:1]C(N)=C[S:2]1 → COCC1[CH:1]=C(N)[CH-][SH+:2]1 (hydrogen shift): broken C1–H3; formed S2–H3; reaction energy 53.4 kcal/mol

COCC1CC([NH2:1])=[CH:2]S1 → COCC1CC(=[NH:1])[CH2:2]S1 ([1,3] hydrogen shift): broken N1–H3; formed C2–H3; reaction energy -1.0 kcal/mol

C[O:1][CH2:2][CH:3]1CC(N)=CS1 → C[OH:1].NC1=CS[C:3](=[CH2:2])C1 (loss of methanol): broken O1–C2, C3–H4; formed O1–H4; reaction energy 15.3 kcal/mol

COC[CH:1]1[CH2:2]C(N)=C[S:3]1 → COC[CH2:1]/[CH:2]=C(/N)C=[S:3] (rearrangement): broken C1–S3, C2–H4; formed C1–H4; reaction energy 13.6 kcal/mol

COC[CH:1]1[CH2:2][C:3](N)=C[S:4]1 → COC/[CH:1]=[CH:2]\[CH:3](N)C=[S:4] (rearrangement): broken C1–S4, C2–H5; formed C3–H5; reaction energy 26.0 kcal/mol